Loss of formaldehyde: 16 computed examples (gas phase, electronic energies; products apart, ions in contact; closed-shell steps only)

barrier, reaction energy in kcal/mol
CON=C=CCN → C=O.N#CCCN: 20.3 ± 0.6, -49.9 ± 0.5
C[C@H]1C=C(SCO)[C@H]1F → C=O.C[C@H]1CC(=S)[C@H]1F: 37.4 ± 0.6, 18.1 ± 0.6
COC(C)(Br)C1=CC1 → C=O.CC(Br)=C1CC1: 49.0 ± 0.6, -1.8 ± 0.6
C=CC(S)(OC)SS → C/C=C(\S)SS.C=O: 49.2 ± 0.6, 5.8 ± 0.6
CC(P)=C=C(N)C(F)OCO → C=O.CC(P)=C=C(N)C(O)F: 50.5 ± 0.8, 16.1 ± 0.8
CC#CC(=C=O)CO → C=O.CC=C=C=C=O: 51.6 ± 0.3, 27.1 ± 0.3
CO[C@]1(C)C(=C=O)[C@@H]1Br → C=O.CC1=C(C=O)C1Br: 57.9 ± 0.6, 19.1 ± 0.6
COC(C)C(=O)C(C)C → C/C=C(\O)C(C)C.C=O: 59.6 ± 0.4, 20.1 ± 0.4
COC(C)C(=O)C(C)C → C/C=C(/O)C(C)C.C=O: 60.2 ± 0.4, 21.1 ± 0.4
COC[N+]#CCS → C=O.C[SH+]CC#N: 60.6 ± 0.5, 4.0 ± 0.5
COC1=C=NCSC1C#N → C=O.N#CC1C#CNCS1: 77.8 ± 0.7, 35.4 ± 0.7
CCCC(C)(C=O)OC → C=C(CCC)OC.C=O: 81.3 ± 0.5, 25.7 ± 0.4
C=C(C)OCC(C)C=O → C=CCOC(=C)C.C=O: 82.3 ± 0.4, 33.2 ± 0.4
OCC=C1CCC1 → C=C1CCC1.C=O: 82.5 ± 0.3, 20.0 ± 0.3
COC1(C(=O)O)CO1 → C=O.OC(O)=C1CO1: 83.6 ± 0.3, 54.2 ± 0.3
C[C@]12C[C@H]1[C@H](CO)N2 → C=O.C[C@]12C[C@H]1CN2: 93.2 ± 0.6, 25.1 ± 0.6